[2+2] cycloaddition, calculated (electronic energies, gas phase; relative to separate molecules; closed-shell steps only; machine-learned potential)

reaction energy, barrier in kcal/mol
- C=P.O=C/C=C/C(F)F → O=C[C@H]1PC[C@@H]1C(F)F: -34 ± 1, 24 ± 2
- C=P.O=C/C=C/C1CO1 → O=C[C@H]1PC[C@@H]1[C@@H]1CO1: -31 ± 1, 27 ± 2
- C=CC=O.C=P → C=CC1CPO1: -25 ± 1, 33 ± 1
- C=CC=O.C=COC → CO[C@H]1CC[C@H]1C=O: -18 ± 1, 44 ± 2
- C#N.O=C/C=C/F → O=C[C@H]1C=N[C@@H]1F: +2 ± 1, 65 ± 1
- C#N.C=CC=O → O=CC1C=NC1: +4 ± 1, 66 ± 1